[1,3] hydrogen shift, calculated (electronic energies, gas phase; closed-shell steps only; machine-learned potential)

(barrier; kcal/mol)
C=C(C)C(=S)C(=O)CC | C=C(C)C(=S)/C(O)=C/C | 75.7 ± 0.6
O=C1CC(CO)N1 | OCC1CC(O)=N1 | 63.2 ± 0.5
CO[C@@H]1NC(=O)[C@H]1P(C)C | CO[C@@H]1N=C(O)[C@H]1P(C)C | 63.6 ± 0.7
CC#C[C@@H]1NC(=O)[C@H]1C1CCC1 | CC#C[C@@H]1N=C(O)[C@H]1C1CCC1 | 64.1 ± 0.8
CC(C)C1CNC1=O | CC(C)C1CN=C1O | 63.2 ± 0.6
O=C1N[C@@H](O)[C@@H]1CF | OC1=N[C@@H](O)[C@@H]1CF | 66.0 ± 0.6
O=C(O)C[C@@H]1NC(=O)[C@@H]1c1ccco1 | O=C(O)C[C@@H]1N=C(O)[C@@H]1c1ccco1 | 69.2 ± 1.0
CC(=O)C1CNC1=O | CC(=O)C1=C(O)NC1 | 82.0 ± 0.6
CCC(S)C=C=S | CCC([S-])CC#[S+] | 44.9 ± 0.5
O=C(O)C[C@@H]1C(=O)N[C@@H]1c1ccc(F)cc1 | O=C(O)C[C@@H]1C(O)=N[C@@H]1c1ccc(F)cc1 | 66.0 ± 1.1